Isomers, calculated energies in eV (gas phase, electronic energies; best shapes found; from a machine-learned potential, ±0.03 eV)

isomer,energy
C=C1CCCC(=O)C1=O,0.00
C=CC(=C)C(=O)C(=C)O,0.83
C#CCCCC(O)=C=O,2.27

isomer,energy
O=CCC1=CCCS1(=O)=O,0.00
O=S1(=O)CCC=C1C1CO1,0.96
C/C=C\C(C1CO1)=S(=O)=O,2.33
O=S1(O)=C(C2CO2)C=CC1,2.86
O=S1(O)=C2C(CC1)C1OC21,3.71

isomer,energy
CCP(C)N(C)C(C)=O,0.00
CC(=O)N(C)CP(C)C,0.33
CN1CP(C)CC1(C)O,0.68
C=C(O)N(C)CP(C)C,1.41
C=C([O-])[NH+](C)CP(C)C,2.08

isomer,energy
C=C1C(C)=C(C)[C@H](O)[C@@H]1C,0.00
CC1=CC(C)C(CO)=C1C,0.12
CC1=C(C)C(C)(CO)C=C1,0.14
C=C1[C@H](C)C=C(C)[C@]1(C)O,0.15
CC1=C(C)[C@]2(CO2)[C@@H](C)C1,0.60
CC1=C(C)[C@H]2C[C@H]2[C@@H]1CO,0.62

isomer,energy
C=CCN(C)C(=O)CCF,0.00
CC1CN(C)/C(=C/CF)O1,0.29
C=CCO/C(CCF)=N/C,0.81
C=CCN(C)/C(O)=C/CF,0.94

isomer,energy
CN[SiH](CO)N=C(C)C,0.00
CN[SiH2]C(O)N=C(C)C,0.94
CN[Si@H]1[C@@H](O)N1C(C)C,0.99